Calculated reactions, lowest barriers found (gas phase, no zero-point energy; reactants and products apart; closed-shell steps only; ±2 kJ/mol)

{
 "reactant": "O[C@@H]1C[C@H]1O.S=c1cc(Cl)[nH]o1",
 "reactions_kj_mol": [
  {
   "product": "O=C[C@H](O)C[C@@]1(S)C=C(Cl)NO1",
   "barrier": 175,
   "reaction_energy": -92
  },
  {
   "product": "O[C@@H]1C[C@H]1O[C@@]1(Cl)CC(=S)ON1",
   "barrier": 217,
   "reaction_energy": -44,
   "type": "addition"
  },
  {
   "product": "O[C@@H]1C[C@H]1O[C@@H]1C(=S)ON[C@H]1Cl",
   "barrier": 275,
   "reaction_energy": -17,
   "type": "addition"
  }
 ]
}

---

{
 "reactant": "CCC1(CN)CCO1",
 "reactions_kj_mol": [
  {
   "product": "C=C(CC)CN.C=O",
   "barrier": 250,
   "reaction_energy": 66,
   "type": "retro-[2+2] cycloaddition"
  },
  {
   "product": "C=C.CCC(=O)CN",
   "barrier": 259,
   "reaction_energy": 20,
   "type": "retro-[2+2] cycloaddition"
  },
  {
   "product": "CCC1(CN)[CH-]C[OH+]1",
   "barrier": 394,
   "reaction_energy": 377,
   "type": "hydrogen shift"
  }
 ]
}

---

{
 "reactant": "C/C=C/OCSCF",
 "reactions_kj_mol": [
  {
   "product": "C/C=C/OC.FC=S",
   "barrier": 276,
   "reaction_energy": 73
  },
  {
   "product": "C=S.CC(C=O)CF",
   "barrier": 321,
   "reaction_energy": 32
  },
  {
   "product": "C/C=C/OCF.C=S",
   "barrier": 337,
   "reaction_energy": 85
  },
  {
   "product": "CC[C@@H]1OCS[C@@H]1F",
   "barrier": 359,
   "reaction_energy": -91
  }
 ]
}